Computed reactions, easiest found (gas phase, electronic energies; reactants and products apart; closed-shell steps only; machine-learned potential)

**CCC(N)N**
→ CCC=N.N: activation energy 57.8 ± 0.3 kcal/mol; energy change 12.6 ± 0.4 kcal/mol
→ C/C=C/N.N: activation energy 73.3 ± 0.3 kcal/mol; energy change 14.8 ± 0.3 kcal/mol
→ CCC(=N)N.[H][H]: activation energy 83.0 ± 0.4 kcal/mol; energy change 19.3 ± 0.3 kcal/mol
→ CC(N)CN: activation energy 114.7 ± 0.4 kcal/mol; energy change 2.6 ± 0.3 kcal/mol

---

**C=C=C1[C@@H](C(C)=O)[C@@H]1C**
→ C=C=C1C=C(C)OC1C: activation energy 42.9 ± 2.0 kcal/mol; energy change -20.3 ± 0.4 kcal/mol
→ C=CC(C#CC)C(C)=O: activation energy 44.3 ± 0.4 kcal/mol; energy change -11.9 ± 0.4 kcal/mol
→ C=C1[C@@H]2[C@@H](C)[C@]12C(C)=O: activation energy 67.7 ± 0.4 kcal/mol; energy change 0.4 ± 0.4 kcal/mol

---

**C#C/C=C(/S)N=C**
→ SC1=NCC=C=C1: activation energy 28.4 ± 0.5 kcal/mol; energy change 3.9 ± 0.5 kcal/mol

---

**CCP(S)CC.COC1=CN1O**
→ CCP(S)[C@@H](C)[C@@]1(OC)CN1O: activation energy 76.4 ± 0.8 kcal/mol; energy change -50.5 ± 0.9 kcal/mol

---

**C[C@@H]1C[C@@H](F)C[C@@H](N)N1C**
→ CN[C@H](C)C[C@@H](F)CC=N: activation energy 57.4 ± 0.7 kcal/mol; energy change 16.1 ± 0.7 kcal/mol
→ C[C@@H]1C[C@@H](F)C=CN1C.N: activation energy 67.9 ± 0.7 kcal/mol; energy change 11.6 ± 0.7 kcal/mol
→ C=N[C@H](C)C[C@@H](F)C[CH-][NH3+]: activation energy 92.0 ± 0.7 kcal/mol; energy change 75.5 ± 0.7 kcal/mol

---

**C=C1C=C[C@@H]2C1=CC[C@@H]2O**
→ C=C1C=CC2=C1C=CC2O.[H][H]: activation energy 66.1 ± 0.4 kcal/mol; energy change 34.6 ± 0.4 kcal/mol
→ C=C[C@@H]1C(=C)C=C[C@H]1C=O: activation energy 67.2 ± 2.0 kcal/mol; energy change 7.0 ± 0.4 kcal/mol
→ CC1=CC=C2C1=CCC2O: activation energy 81.1 ± 0.4 kcal/mol; energy change -4.3 ± 0.4 kcal/mol
→ C=C1C=CC/C1=C\CC=O: activation energy 83.0 ± 0.4 kcal/mol; energy change 2.7 ± 0.4 kcal/mol
→ C=C1C=CC(C=O)/C1=C\C: activation energy 84.5 ± 0.4 kcal/mol; energy change 0.6 ± 0.4 kcal/mol

---

**CO/C(F)=C(/C)C1C=CC1=O**
→ CO/C(F)=C(C)\C=C/C=C=O: activation energy 34.6 ± 0.8 kcal/mol; energy change -2.9 ± 0.8 kcal/mol

---

**CCO[C@@H](C)[C@@H]1C(N)=C[C@@H]1C**
→ C/C=C/C(N)=C\C(C)OCC: activation energy 36.9 ± 0.8 kcal/mol; energy change -9.0 ± 0.8 kcal/mol
→ CCO[C@@H](C)[C@@H]1C(=N)C[C@@H]1C: activation energy 78.8 ± 0.8 kcal/mol; energy change -4.4 ± 0.8 kcal/mol

---

**C/C=N/CSCCCO**
→ C=NCC.OCCC=S: activation energy 44.8 ± 0.6 kcal/mol; energy change 24.5 ± 0.6 kcal/mol
→ C=CN=C.OCCCS: activation energy 68.3 ± 0.7 kcal/mol; energy change 25.6 ± 0.6 kcal/mol
→ C=CNCSCCCO: activation energy 70.3 ± 0.6 kcal/mol; energy change 3.7 ± 0.6 kcal/mol
→ C=CCSC/N=C/C.O: activation energy 71.0 ± 0.6 kcal/mol; energy change 13.1 ± 0.6 kcal/mol
→ C/C=N/CS.C=CCO: activation energy 76.4 ± 0.7 kcal/mol; energy change 24.9 ± 0.6 kcal/mol
→ C[C@@H]1NCSC[C@H]1CO: activation energy 91.4 ± 0.7 kcal/mol; energy change -13.9 ± 0.6 kcal/mol
→ C/C=N/CSCC.C=O: activation energy 96.6 ± 0.6 kcal/mol; energy change 19.2 ± 0.6 kcal/mol

---

**F[C@@H](Cl)[C@@H]1BCON1**
→ FBCON/C=C\Cl: activation energy 14.8 ± 0.6 kcal/mol; energy change -29.7 ± 0.6 kcal/mol
→ B1CO1.N=CC(F)Cl: activation energy 28.6 ± 0.6 kcal/mol; energy change -22.5 ± 0.6 kcal/mol
→ FC1(Cl)[BH2-]CO[NH+]=C1: activation energy 33.6 ± 0.6 kcal/mol; energy change 19.1 ± 0.6 kcal/mol
→ Cl.F/C=C1/BCON1: activation energy 54.3 ± 0.6 kcal/mol; energy change 11.8 ± 0.6 kcal/mol
→ N=C(BCO)C(F)Cl: activation energy 54.6 ± 0.6 kcal/mol; energy change -27.3 ± 0.6 kcal/mol
→ FC(Cl)C1=[BH-]C[OH+]N1: activation energy 55.2 ± 0.6 kcal/mol; energy change 39.7 ± 0.6 kcal/mol
→ Cl/C=C1\BCON1.F: activation energy 61.7 ± 0.6 kcal/mol; energy change 9.9 ± 0.6 kcal/mol

---

**C#COC/C(C)=C/CF**
→ C=C(C)C(C=C=O)CF: activation energy 17.4 ± 0.6 kcal/mol; energy change -41.2 ± 0.6 kcal/mol
→ C=C1OC=C(C)C1CF: activation energy 64.6 ± 0.6 kcal/mol; energy change -48.4 ± 0.6 kcal/mol
→ C=C1OCC(C)=C1CF: activation energy 69.0 ± 0.7 kcal/mol; energy change -51.2 ± 0.6 kcal/mol
→ C#CO/C=C(\C)C=C.F: activation energy 72.0 ± 0.6 kcal/mol; energy change 6.7 ± 0.6 kcal/mol
→ C#COCC(C)=C=C.F: activation energy 75.8 ± 0.6 kcal/mol; energy change 21.4 ± 0.6 kcal/mol

---

**C=N[C@@]1(C)O[C@@]1(C)C#N**
→ CC1=C=NCN=C(C)O1: activation energy 43.5 ± 0.6 kcal/mol; energy change 22.1 ± 0.6 kcal/mol